Loss of ketene, calculated barrier (gas phase, electronic energies; closed-shell steps only; from a machine-learned potential)

barrier in kcal/mol
- C=C(O)OC(=N)C(C)Cl → C=C=O.CC(Cl)C(N)=O: 10.0 ± 0.6
- C=C(O)NNCC → C=C=O.CCNN: 40.6 ± 0.5
- CC(=O)OC(F)(Cl)Br → C=C=O.OC(F)(Cl)Br: 51.6 ± 0.6
- C=C(O)OC(=N)C(C)Cl → C=C=O.CC(Cl)C(=N)O: 54.1 ± 0.6
- CC(=O)OC=C=CCc1ccc(F)cc1 → C=C=O.O=C/C=C\Cc1ccc(F)cc1: 54.2 ± 1.1
- C=COC(C)(F)C(=C)F → C/C(F)=C(\C)F.C=C=O: 57.9 ± 0.6
- BN(C(=C)O)C(=S)C(C)F → BNC(=S)C(C)F.C=C=O: 60.7 ± 0.7
- CC=C=COC(C)=O → C=C=O.CC=C=CO: 74.8 ± 0.3
- CSC=C=CCOC(C)=O → C=C=O.CSC=C=CCO: 80.0 ± 0.7
- CC(=O)OCC=C=CB(O)O → C=C=O.OCC=C=CB(O)O: 80.6 ± 0.8